Lowest calculated barriers found (gas phase, no zero-point energy; reactants and products apart; closed-shell steps only)

# C[C@@H](O)[C@]1(C)C[C@H]1O

| product | barrier (kJ/mol) | reaction energy (kJ/mol) |
|---|---|---|
| CC(O)C(C)(C)C=O | 294 ± 1 | -79 ± 1 |
| C.C[C@@]1(C=O)C[C@H]1O | 373 ± 2 | 38 ± 1 |

# CC[C@@H]1OCNC[C@H]1C

| product | barrier (kJ/mol) | reaction energy (kJ/mol) |
|---|---|---|
| C=NC[C@@H](C)[C@@H](O)CC | 281 ± 3 | 48 ± 3 |
| CCCC(C)CNC=O | 410 ± 9 | -51 ± 3 |
| C=NCOC(CC)CC | 462 ± 3 | 88 ± 3 |

# C=COC/C=C/BC

| product | barrier (kJ/mol) | reaction energy (kJ/mol) |
|---|---|---|
| C=CC(BC)CC=O | 123 ± 2 | -50 ± 2 |
| C=C=CBC.CC=O | 245 ± 2 | 52 ± 2 |
| C=C=CBC.C=CO | 344 ± 2 | 91 ± 2 |

# C[C@@H]1[C@H](N)[C@]1(C)N

| product | barrier (kJ/mol) | reaction energy (kJ/mol) |
|---|---|---|
| C[C-]([NH3+])C(C)C=N | 210 ± 2 | 200 ± 2 |

# C/C=N/C(CC)NC

| product | barrier (kJ/mol) | reaction energy (kJ/mol) |
|---|---|---|
| C=N.CC/C=N\CC | 200 ± 2 | 103 ± 2 |
| C=C.CC/N=C/NC | 243 ± 2 | 91 ± 2 |
| C=C/N=C\CC.CN | 294 ± 2 | 105 ± 2 |

# CN(CC(=O)Br)SS

| product | barrier (kJ/mol) | reaction energy (kJ/mol) |
|---|---|---|
| C[NH+](CC(=O)Br)S[S-] | 142 ± 2 | 63 ± 2 |
| Br.CN(C=C=O)SS | 200 ± 3 | 137 ± 3 |
| C=C(O)Br.C=NSS | 288 ± 2 | 153 ± 2 |

# CC=C=C(CC=S)C(=O)S

| product | barrier (kJ/mol) | reaction energy (kJ/mol) |
|---|---|---|
| C/C=C1/[S+]=CC/C1=C(\[O-])S | 85 ± 3 | 69 ± 9 |
| CC=C=C(CC=S)C(O)=S | 139 ± 3 | 17 ± 3 |
| C/C=C1/SC2CC1=C(S)O2 | 153 ± 3 | 112 ± 3 |
| CCC#CCC=S.O=C=S | 164 ± 3 | -9 ± 3 |
| C=CC1=C(CC=S)C1(O)S | 264 ± 3 | 143 ± 3 |

# CN1NSC1=O.N#CN=S

| product | barrier (kJ/mol) | reaction energy (kJ/mol) |
|---|---|---|
| N#C/N=[SH]\CN1NSC1=O | 53 ± 9 | -60 ± 9 |
| CN1NSC12N=C1N=S1O2 | 95 ± 9 | 91 ± 9 |